Calculated barriers (electronic energies, gas phase; from a machine-learned potential, ±0.6 kcal/mol)

Start: C=C(N)/C=C/N(C)C
* CN(C)C1C=C(N)C1, barrier 36.3 kcal/mol
* CC(=N)/C=C/N(C)C, barrier 59.7 kcal/mol
* C=C([NH-])CC=[N+](C)C, barrier 74.1 kcal/mol
* [CH-]=C([NH3+])/C=C/N(C)C, barrier 74.8 kcal/mol